Easiest reactions found, calculated (gas phase, electronic energies; reactants and products apart; closed-shell steps only)

**C[SiH2]C/N=C(/O)C#N**
- C[SiH2]CNC(=O)C#N: barrier 156 ± 2 kJ/mol, reaction energy -48 ± 2 kJ/mol  ([1,3] hydrogen shift)
- C=NC(O)=C=N[SiH2]C: barrier 195 ± 2 kJ/mol, reaction energy 84 ± 2 kJ/mol  ([1,5] shift of a group)
- C#N.C[SiH2]CN=C=O: barrier 227 ± 2 kJ/mol, reaction energy 22 ± 2 kJ/mol  (loss of hydrogen cyanide)
- C[SiH2]/C=N/C1(O)C=N1: barrier 266 ± 9 kJ/mol, reaction energy 188 ± 2 kJ/mol
- C[SiH-]C/[NH+]=C(/O)C#N: barrier 271 ± 9 kJ/mol, reaction energy 222 ± 9 kJ/mol  ([1,3] hydrogen shift)
- C=NC(O)C#N.C=[SiH2]: barrier 302 ± 2 kJ/mol, reaction energy 272 ± 2 kJ/mol
- C[SiH](C)/N=C(\O)C#N: barrier 331 ± 2 kJ/mol, reaction energy -120 ± 2 kJ/mol
- C[SiH]1CN1C(O)=C=N: barrier 338 ± 3 kJ/mol, reaction energy 173 ± 2 kJ/mol
**NC([SiH3])COF**
- NCCO[SiH2]F: barrier 93 ± 2 kJ/mol, reaction energy -648 ± 2 kJ/mol
- C=O.F.N=C[SiH3]: barrier 104 ± 2 kJ/mol, reaction energy -185 ± 2 kJ/mol
- F[SiH3].NCC=O: barrier 113 ± 9 kJ/mol, reaction energy -450 ± 2 kJ/mol
- NC([SiH3])OCF: barrier 146 ± 2 kJ/mol, reaction energy -309 ± 2 kJ/mol
- F.NC([SiH3])C=O: barrier 175 ± 2 kJ/mol, reaction energy -314 ± 2 kJ/mol  (loss of hydrogen fluoride)
**C#C/N=C/C(N)CON**
- C#CN[C@@H]1NOC[C@H]1N: barrier 146 ± 3 kJ/mol, reaction energy -39 ± 3 kJ/mol
**C=C(O)c1cc(CBr)on1**
- CC(=O)c1cc(CBr)on1: barrier 257 ± 3 kJ/mol, reaction energy -39 ± 3 kJ/mol  ([1,3] hydrogen shift)
- C=C=O.N#CCC(=O)CBr: barrier 316 ± 3 kJ/mol, reaction energy -7 ± 3 kJ/mol  (loss of ketene)
- C=C(O)/C(C=C=CBr)=N/O: barrier 457 ± 3 kJ/mol, reaction energy 187 ± 3 kJ/mol
**COC(=S)CP.NCC#C[SiH3]**
- COC(S)(CP)NCC#C[SiH3]: barrier 121 ± 3 kJ/mol, reaction energy -2 ± 3 kJ/mol  (addition)
- COC(S)(CP)C([SiH3])=C=CN: barrier 148 ± 3 kJ/mol, reaction energy -5 ± 3 kJ/mol  (addition)
- COC(CP)SC([SiH3])=C=CN: barrier 160 ± 3 kJ/mol, reaction energy -12 ± 3 kJ/mol  (addition)
- CO/C(CN)=C(/[SiH3])C(=S)CP: barrier 222 ± 3 kJ/mol, reaction energy -81 ± 3 kJ/mol
- COC(=S)CP/C=C(/[SiH3])CN: barrier 250 ± 9 kJ/mol, reaction energy -132 ± 3 kJ/mol
**CCS[C@@]1(N)CC[C@@H]1N**
- CCS.N=C1CCC1N: barrier 232 ± 3 kJ/mol, reaction energy 83 ± 3 kJ/mol
- CCSC1=CCC1N.N: barrier 306 ± 3 kJ/mol, reaction energy 85 ± 3 kJ/mol  (loss of ammonia)
- CCSC1(N)C=CC1.N: barrier 307 ± 3 kJ/mol, reaction energy 97 ± 3 kJ/mol  (loss of ammonia)
- C=C.N[C@H]1CC[C@]1(N)S: barrier 317 ± 9 kJ/mol, reaction energy 105 ± 3 kJ/mol  (loss of ethylene)